Computed reactions, easiest found (gas phase, electronic energies; products apart, ions in contact; closed-shell steps only; from a machine-learned potential)

product, barrier, reaction energy (kcal/mol)

FC(F)(F)O/C=C/CCl
C=C=COC(F)(F)F.Cl	65.7 ± 2.1	33.0 ± 0.6

ClC/C=C\Cc1ccccc1
C=C/C=C\c1ccccc1.Cl	48.1 ± 0.8	12.7 ± 0.8

FC/C=C\CCl
C=C/C=C/F.Cl	47.8 ± 0.4	12.2 ± 0.4
C=C/C=C\F.Cl	50.5 ± 0.4	11.8 ± 0.4
C=C=CCF.Cl	72.7 ± 0.5	27.0 ± 0.4
C=C/C=C/Cl.F	73.1 ± 0.4	6.5 ± 0.4

C=CC/C=C/CCl
C[C@H]1C[C@H]1/C=C\Cl	55.2 ± 0.5	4.0 ± 0.5
C=C/C=C\C=C.Cl	57.1 ± 0.5	10.8 ± 0.5
C=C[C@H]1C[C@@H]1CCl	64.5 ± 0.5	4.8 ± 0.5
C[C@H]1C[C@@H]1/C=C\Cl	67.3 ± 0.5	3.0 ± 0.5
C#CCCl.C=CC	70.7 ± 0.5	38.8 ± 0.5
C#C.C=CCCCl	72.3 ± 0.5	39.0 ± 0.5
C/C=C\C=C\CCl	85.7 ± 0.5	-5.6 ± 0.5
ClCC1C=CCC1	105.0 ± 0.6	-18.7 ± 0.5

CC(C)/C=C/CCl
C=CC(Cl)C(C)C	49.3 ± 0.5	-0.1 ± 0.5
CC(C)[C@H]1C[C@@H]1Cl	79.9 ± 2.1	7.2 ± 0.5
C[C@H]1C[C@@H]1CCCl	86.0 ± 2.1	6.3 ± 0.5

Nc1ccc(/C=C/CCl)cc1
C=CC=C1C=CC(=[NH2+])C=C1.[Cl-]	45.6 ± 0.8	38.4 ± 0.8
NC1=CC/C(=C/C=C\Cl)C=C1	98.3 ± 0.8	29.2 ± 0.8